Calculated relative energies of isomers, kcal/mol (electronic energies, gas phase; best shapes found; machine-learned potential, ±0.6 kcal/mol)

isomer,energy
CCS(=O)OP(=O)(OC)OC,0
COP(=O)(OC)OCS(C)=O,11
CO[S+](C)COP(=O)([O-])OC,33
[CH2-][S+](O)COP(=O)(OC)OC,42
COP(=O)(OC)O[CH-][S+](C)O,44
[CH2-][S+]1COP(O)(OC)(OC)O1,48

isomer,energy
N=C/C=C(/Br)CCl,0
C/N=C/C(Br)=C/Cl,6
Cl/C=C(\Br)C1CN1,17
C=[NH+][CH-]/C(Br)=C/Cl,31

isomer,energy
CC(C)(O)C(=S)C=O,0
C=C(C)C(=S)C(O)O,2
CC1(C)OC(O)C1=S,11
CC1(C)O[C@@]2(O)S[C@@H]12,16
CC1(C)O[C@@H]2O[C@@]21S,33

isomer,energy
CNNC(=O)N=C=N,0
CNNC(=O)C1=NN1,60
CN/N=C(/O)C1=NN1,69
CN/N=C(\[O-])C1=N[NH2+]1,84

isomer,energy
C[C@@]1(Cl)CC[C@@H]1N,0
C=C(CCl)CCN,3
C[C@@]1(CCl)C[C@@H]1N,5

isomer,energy
C#CC(C)(C#N)CCl,0
C=C1NC=C=C1CCl,32
C#CC1(CCl)CC1=N,34

isomer,energy
CNC(=O)C(=O)OC,0
COC1(O)CNC1=O,27
COC1([O-])C[NH+]=C1O,68

isomer,energy
CCC1O[SiH2]CS1,0
CCC(=O)S[SiH2]C,0
CCC(=O)SC[SiH3],26
C/C=C(/O)SC[SiH3],47

isomer,energy
CSC(=O)CC(=O)O,0
CS/C(O)=C/C(=O)O,5
CSC(=O)C=C(O)O,7
COC(=S)CC(=O)O,14

isomer,energy
C=CC1(CP)CCCN1,0
C[C@@H]1N2CCC[C@@]12CP,3
C=C/C(CP)=N/CCC,6
C[C@@H]1N2CCC[C@]12CP,7